Calculated barriers (gas phase, electronic energies; relative to separate molecules)

From C#C/C=C(\C)F.C1=CNCCC1
- C[C@@]1(F)C=C=C[C@H]2CCCN[C@H]21: Ea = 127 ± 4 kJ/mol  ([4+2] cycloaddition)
- C[C@@]1(F)C=C=C[C@H]2NCCC[C@H]21: Ea = 162 ± 9 kJ/mol  ([4+2] cycloaddition)

* * *

From C[C@@H]1N[C@@]1(C)C=S
- CC1=CSC(C)N1: Ea = 148 ± 2 kJ/mol  ([1,3] shift of a group)
- CC(=N)/C(C)=C\S: Ea = 184 ± 9 kJ/mol
- C[C@@H]1[NH2+][C@@]1(C)[C-]=S: Ea = 271 ± 2 kJ/mol  ([1,3] hydrogen shift)
- C=CC(C)(N)C=S: Ea = 308 ± 2 kJ/mol

* * *

From O=C(COc1ccccc1)CC(O)O
- O.O=CCC(=O)COc1ccccc1: Ea = 195 ± 2 kJ/mol  (loss of water)
- O.O=C(/C=C/O)COc1ccccc1: Ea = 270 ± 2 kJ/mol  (loss of water)
- O/C(=C/Oc1ccccc1)CC(O)O: Ea = 300 ± 2 kJ/mol  ([1,3] hydrogen shift)
- O/C(=C\C(O)O)COc1ccccc1: Ea = 312 ± 2 kJ/mol  ([1,3] hydrogen shift)

* * *

From CNC(/C=C\N=C=O)SN
- C/N=C\C=C/N=C=O.[NH3+][S-]: Ea = 120 ± 3 kJ/mol
- CN1C(=O)N=CCC1SN: Ea = 173 ± 3 kJ/mol
- [CH2-][NH+]1C(=O)N=CCC1SN: Ea = 273 ± 3 kJ/mol